Calculated barriers (gas phase, electronic energies; relative to separate molecules; from a machine-learned potential, ±0.7 kcal/mol)

CC[OH:3].CO[C:1](CC1CO1)=[O:2]>>CC[O:3][C@:1](C[C@@H]1CO1)(OC)[OH:2]
broken O3–H4; formed C1–O3, O2–H4
activation energy 40.8 kcal/mol

CC[OH:3].C[O:2][C:1](=O)CC1CO1>>CC[O:3][C:1](=O)CC1CO1.C[OH:2]
broken C1–O2, O3–H4; formed C1–O3, O2–H4
activation energy 45.9 kcal/mol

---

CC[OH:3].CO[C:1](CSC)=[O:2]>>CC[O:3][C:1](CSC)(OC)[OH:2]
broken O3–H4; formed C1–O3, O2–H4
activation energy 41.6 kcal/mol

CC[OH:3].CSC[C:1](=O)[O:2]C>>CC[O:3][C:1](=O)CSC.C[OH:2]
broken C1–O2, O3–H4; formed C1–O3, O2–H4
activation energy 48.7 kcal/mol

CSC[C:1](=O)[O:2]C.OC[CH3:3]>>CSC[C:1](=O)[CH2:3]CO.C[OH:2]
broken C1–O2, C3–H4; formed C1–C3, O2–H4
activation energy 79.2 kcal/mol

CSC[C:1](=O)[O:2]C.C[CH2:3][OH:4]>>CSC[C:1](=O)[OH:4].C[O:2][CH2:3]C
broken C1–O2, C3–O4; formed C1–O4, O2–C3
activation energy 88.8 kcal/mol

CO[C:2](=O)[CH2:1]SC.OC[CH3:3]>>CO[C:2](=O)[CH2:3]CO.CS[CH3:1]
broken C1–C2, C3–H4; formed C1–H4, C2–C3
activation energy 105.1 kcal/mol

---

CC[OH:3].C[C:1](=O)[O:2]CC(F)F>>CC[O:3][C:1](C)=O.FC(F)C[OH:2]
broken C1–O2, O3–H4; formed C1–O3, O2–H4
activation energy 38.8 kcal/mol

CC[OH:3].C[C:1](OCC(F)F)=[O:2]>>CC[O:3][C:1](C)(OCC(F)F)[OH:2]
broken O3–H4; formed C1–O3, O2–H4
activation energy 39.0 kcal/mol